Computed reactions, easiest found (gas phase, electronic energies; reactants and products apart; closed-shell steps only; ±0.03 eV)

reaction, barrier, reaction energy (eV)
CC(=O)O.O=C1C=CC(=O)C(S)=C1 -> CC(O)(O)C1C(=O)C=CC(=O)C1=S | 1.34 | +0.40
CC(=O)O.O=C1C=CC(=O)C(S)=C1 -> CC(=O)OC1CC(=O)C=C(S)C1=O | 1.66 | -0.41
CC(=O)O.O=C1C=CC(=O)C(S)=C1 -> CC(=O)O[C@H]1C(=O)C=CC(=O)[C@@H]1S | 2.93 | -0.13
C1=NOC1.N#COCN -> N=C(OCN)N1C=CO1 | 1.73 | -0.44
CCC(N)C(=O)O -> C=C.NC=C(O)O | 2.94 | +2.12
CCC(N)C(=O)O -> C/C=C\C(=O)O.N | 3.13 | +0.60
CCC(N)C(=O)O -> CCCN.O=C=O | 3.38 | -0.14
CCC(N)C(=O)O -> CCC(N)=C(O)O | 3.42 | +0.90
CCC(N)C(=O)O -> CCC(N)=C=O.O | 3.68 | +1.82
CCC(N)C(=O)O -> CC.N=CC(=O)O | 4.76 | +0.92
CC(=O)ONC(CCl)C(=O)O -> CC(=O)O.N=C(CCl)C(=O)O | 1.78 | -0.99
CC(=O)ONC(CCl)C(=O)O -> CC(=O)ON1C(CCl)C1(O)O | 2.80 | +1.45
CC(=O)ONC(CCl)C(=O)O -> CC(=O)ONC(CCl)=C(O)O | 3.27 | +0.72
CC(=O)ONC(CCl)C(=O)O -> CC(=O)ONCCCl.O=C=O | 3.39 | -0.27
CC(=O)ONC(CCl)C(=O)O -> CC(=O)O/N=C/C(=O)O.CCl | 4.77 | +0.80